Computed activation energies (gas phase, no zero-point energy; closed-shell steps only; from a machine-learned potential)

C=CCN/C=C/F
1. C=CCC(F)C=N; barrier 36 ± 1 kcal/mol
2. C=CC/N=C/CF; barrier 62 ± 1 kcal/mol
3. C[C@@H]1CN=C[C@@H]1F; barrier 69 ± 1 kcal/mol


C=CCN/C=C/COC
1. C=CCC(C=N)COC; barrier 40 ± 1 kcal/mol
2. C=CCNCC=C.C=O; barrier 50 ± 1 kcal/mol
3. COC[C@@H]1C=NC[C@@H]1C; barrier 71 ± 1 kcal/mol


C=CC(N/C=C/O)N(C)C
1. CN(C)/C=C\CC(O)C=N; barrier 36 ± 1 kcal/mol
2. C=CC([N-]/C=C/O)[NH+](C)C; barrier 45 ± 1 kcal/mol
3. C[C@@H]1[C@H](N(C)C)N=C[C@@H]1O; barrier 72 ± 1 kcal/mol
4. C=C.CN(C)/C=N/C=C/O; barrier 77 ± 1 kcal/mol
5. C=C[C@@H]1N[C@@H](CO)CN1C; barrier 94 ± 1 kcal/mol


C=CC(CF)N/C=C/C(N)=O
1. N=CC(C/C=C/CF)C(N)=O; barrier 38 ± 1 kcal/mol
2. C=CC(CF)N/C=C/C(=N)O; barrier 50 ± 1 kcal/mol
3. NC(=O)[C@@H]1C=N[C@H](CF)CC1; barrier 68 ± 1 kcal/mol
4. NC(=O)C1CC=C(CF)NC1; barrier 71 ± 2 kcal/mol
5. C[C@H]1[C@@H](C(N)=O)C=N[C@@H]1CF; barrier 79 ± 1 kcal/mol


C=CC(CCl)N/C=C/CC#N
1. C=CC(=C)N/C=C/CC#N.Cl; barrier 63 ± 1 kcal/mol
2. C=CC(CCl)/N=C/CCC#N; barrier 65 ± 1 kcal/mol
3. C=C/C=C/Cl.N#CC/C=C/N; barrier 74 ± 1 kcal/mol


C=CNC(C=C)c1ccc(N)cc1
1. N=CCC/C=C/c1ccc(N)cc1; barrier 37 ± 1 kcal/mol
2. C/C=C/c1ccc(N)cc1.C=C=N; barrier 61 ± 1 kcal/mol


C=CNC(C=C)c1ccc(F)cc1
1. N=CCC/C=C/c1ccc(F)cc1; barrier 37 ± 1 kcal/mol
2. C/C=C/c1ccc(F)cc1.C=C=N; barrier 61 ± 1 kcal/mol
3. C=CC1N=CCc2cc(F)ccc21.[H][H]; barrier 98 ± 2 kcal/mol


C=CC(CC)N/C=C/C(C)=O
1. CC/C=C/CC(C=N)C(C)=O; barrier 38 ± 1 kcal/mol